Calculated reaction energies (electronic energies, gas phase; products apart; machine-learned potential, ±3 kJ/mol)

reaction, reaction energy (kJ/mol)
CNN(C)C(O)(F)C(=O)C[SiH3] >> CNN(C)C(=O)C(=O)C[SiH3].F  -8
CNN(C)C(O)(F)C(=O)C[SiH3] >> CNN(C)C1(F)O[SiH2]CC1=O.[H][H]  -25
CNN(C)C(O)(F)C(=O)C[SiH3] >> C=NNC.O/C(F)=C(\O)C[SiH3]  147